Addition: 23 computed examples (gas phase, no zero-point energy; relative to separate molecules; closed-shell steps only; machine-learned potential, ±0.03 eV)

(reaction energy; eV)
N/C=C/C=C\O.O/C=C/CS → N/C=C/CC(O)O/C=C/CS: -0.69
BrC#CC1CN1.C=C(C)BO → C=C(BO)C/C(=C/Br)C1CN1: -2.05
CC(=O)C(F)Cl.O=NCCCO → C[C@@](O)([C@H](CO)CN=O)[C@H](F)Cl: -0.54
C=CC(Br)C#N.C=CNC(C)=N → C=CN(CCC(Br)C#N)C(C)=N: -0.95
C1=CCSCC1.CC(=N)C(=N)N → CC(=N)/C(N)=N/C1CCSCC1: -0.80
CCSC(=O)S.O=CS → CCSC(=S)OC(O)S: 0.08
NC(=S)C(=O)S.OC(O)(O)S → NC(S)(SC(O)(O)O)C(=O)S: 0.04
C[SiH2]C(N)=S.N/C=C(/F)PF → C/[SiH]=C(/N)S[C@@H](N)[C@@H](F)PF: 0.53
CC1=NCC1.COC(=O)ON → CO[C@@](O)(ON)[C@@]1(C)CC=N1: 0.05
C=COC(=S)Cl.OCOCSS → CC(OCOCSS)OC(=S)Cl: -0.82
CC(S)/C=N/O.N=CCCCl → C[C@@H](/C=N/O)S[C@@H](N)CCCl: -0.84
C=C(S)C(N)S.C[C@@H](F)[C@H](N)O → C[C@@H](F)[C@@H](O)NC[C@H](S)[C@H](N)S: -0.78
C=C(C)C1NS1.FC1=NCC1 → C/C(CN1CCC1F)=C1/NS1: -0.37
C=NC1OCP1.CC(C)=C=NN → C=NC1OCP1C(NN)=C(C)C: -1.30
C1=CONC1.NNC(N)PO → NN[C@@H](N)P(O)[C@H]1CNOC1: -1.13
C/C=C(\Cl)CN.C=C(O)C1=CC1 → C=C(OC(Cl)(CC)CN)C1=CC1: -0.64
C=C(C)C1NS1.FC1=NCC1 → CC(C)([C@@H]1NS1)[C@]1(F)CC=N1: -1.01
C#CSCPO.C/C(Cl)=C/CF → C=C(Cl)C(CF)C(=C)SCPO: -1.60
CC/C=C/C=N.NC1SC=C1Br → C/C=C\[C@@H](C=N)[C@]1(Br)CS[C@@H]1N: -0.95
C=CC(Br)C#N.C=CNC(C)=N → CC(=N)/N=C/C[C@@H](C)[C@@H](Br)C#N: -1.08
C=C(C#N)CCl.C[SiH2]C1CO1 → C[SiH2][C@@H]1O[C@H]1CC(=C=N)CCl: -0.17
C#CC1=NON1.CS/C(S)=C/S → C#C[C@@H]1NON1[C@@H](S)C(=S)SC: -0.38
C/C=C1\CON1.CO/C=N/O → CC[C@@]1([C@H](N=O)OC)CON1: -0.24